Calculated reactions (electronic energies, gas phase; relative to separate molecules; closed-shell steps only; machine-learned potential, ±3 kJ/mol)

product, barrier (kJ/mol)

CN(O)CC(=O)C#CCO
C=C(O)C#CCO.CN=O	212
CN1CC(=O)/C(=C\CO)O1	229
C/N=C\C(=O)C#CCO.O	250
C=NCC(=O)C#CCO.O	258

---

CN(C)CCCC(F)F
C=CCC(F)F.CNC	287
CN(C)CC/C=C\F.F	294
CN(C)CCC(F)CF	434

---

NC(O)C/C=C(/O)F
N.O=CC/C=C(/O)F	171
F.NC(O)CC=C=O	210
N=CC/C=C(/O)F.O	244

---

CSC(C)/N=C(\O)NN
C/C=N/C(=O)NN.CS	86
CSC(C)N/C(O)=N/N	196
C.CS/C=N/C(=O)NN	238
C.CS/C=N\C(=O)NN	253

---

O=[N+]([O-])NCCCS
[O-]/[N+](O)=N\CCCS	162
N=CCCS.O=NO	215
C=CCS.N=[N+]([O-])O	265
O=NNCCC[SH]=O	275
N=[N+]([O-])OCCCS	304

---

FC1NC1=S.O/C=C\Br
O=C[C@H](Br)S[C@H]1N[C@H]1F	132
OC[C@H](Br)SC1=N[C@@H]1F	162